[1,3] hydrogen shift, calculated (gas phase, no zero-point energy; closed-shell steps only; ±0.7 kcal/mol)

(barrier, reaction energy; kcal/mol)
CN1CC=NNC1=C=C=S → CN1CC=NN=C1C=C=S: 43, 4
C1CC2=NC(CO1)CS2 → C1=C2NC(COC1)CS2: 59, 6
C/C=C/OC(=O)[SiH3] → C/C=C/OC(O)=[SiH2]: 65, 42
CS(=O)(=O)/C=C/c1cccc(F)c1 → C=S(=O)(O)/C=C/c1cccc(F)c1: 62, 47
C/C(=C1/CSN1)C(Cl)CN → C/C(=C1/CSN1)[C-](Cl)C[NH3+]: 65, 61
C/C=C(\C)C=C=C(C)CO → C=C(/C=C\C(C)=C\C)CO: 70, -7